Isomers by computed energy, kJ/mol (gas phase, no zero-point energy; best shapes found; from a machine-learned potential, ±2 kJ/mol)

N=CNCC(O)=S  0
O=C1CNCNS1  32
C=NSC(=O)CN  65
C=NCC(=O)SN  66
OC1=CNCNS1  88
OC12CN1CNS2  147

---

C[C@H]1C[C@@H](C=S)C(=O)O1  0
C[C@H]1C[C@H](C=S)C(=O)O1  1
CC1CC(C=S)=C(O)O1  44
CC(O)CC(=C=O)C=S  90
C[C@H](O)[C@@H]1SC=C1C=O  101
C[C@H]1CC(=C=O)[C@@H](S)O1  106
CC1CC(=C=O)CSO1  128

---

C#CC1CNCC1=C  0
C#C/C=C(\C)CN=C  27
C#C[C@H]1CN2C[C@]12C  104
C=C=CCN1CC1=C  136
[CH]N1C[C@H](C#C)[C@@H]1C  204

---

O=C1CN=CCN1  0
OC1=NCC=NC1  33
C=NCCN=C=O  56
C/N=C\CN=C=O  71
OC1=CN=CCN1  83
C=NCC(=O)N=C  133
O=C1CN[C]CN1  136
N=C/C=N\CC=O  150
[O-]C1=CN=CC[NH2+]1  157
OC1=[NH+][CH-]C=NC1  178

---

C/C=C(/Cl)C1=C(C)CC1  0
C=C1CC/C1=C(\Cl)CC  2
C=C(Cl)C1=C(CC)CC1  2
C=C1CC[C@]12CC[C@@H]2Cl  28
CC1=C(C2(Cl)CC2)CC1  44
CCC1(Cl)CC2=C1CC2  169

---

CC1=C(Cl)S[C@H](C)[C@H]1C  0
C/C(=C/C(C)C)C(=S)Cl  70
C/C=C(/C)C(C)C(=S)Cl  71
CC/C(C)=C(/C)C(=S)Cl  74
C=C[C@@H](C)[C@@H](C)C(=S)Cl  83
C[C@H]1[C@@H](C)[C@]1(C)C(=S)Cl  93
C=CC(C)/C(C)=C(\S)Cl  102